Computed reactions, easiest found (electronic energies, gas phase; products apart; from a machine-learned potential, ±0.03 eV)

C#CC/C(Cl)=C(\C)COC
1. C=C(COC)C1(Cl)CC1=C; Ea = 2.21 eV; reaction energy 0.24 eV
2. C#CCC(Cl)C(=C)C.C=O; Ea = 2.21 eV; reaction energy 0.34 eV
3. C=C1CC1(Cl)/C(C)=C/OC; Ea = 2.22 eV; reaction energy 0.00 eV
4. COC/C(C)=C(\Cl)C1C=C1; Ea = 3.17 eV; reaction energy 0.79 eV
5. C#C/C=C(/Cl)C(=C)C.CO; Ea = 3.47 eV; reaction energy 0.50 eV